Easiest reactions found, calculated (electronic energies, gas phase; reactants and products apart; closed-shell steps only; from a machine-learned potential)

reaction, reaction energy, barrier (kcal/mol)
C[C@@]12C[C@]1(O)CP2Cl -> C=C(O)C/C(C)=P/Cl | -5.9 ± 0.6 | 24.7 ± 0.6
C[C@@]12C[C@]1(O)CP2Cl -> CC1CC(=O)CP1Cl | -35.1 ± 0.6 | 50.6 ± 0.7
C[C@@]12C[C@]1(O)CP2Cl -> C=C(C)C1(O)CP1Cl | -1.1 ± 0.6 | 53.6 ± 2.1
C[C@@]12C[C@]1(O)CP2Cl -> CC1(C)C(=O)CP1Cl | -22.1 ± 0.6 | 68.7 ± 0.6
C[C@@]12C[C@]1(O)CP2Cl -> CP(Cl)C1(C)CC1=O | 4.6 ± 0.6 | 83.3 ± 0.6
CCF.Cc1ncc[nH]1 -> CCn1ccnc1C.F | -7.8 ± 0.6 | 64.1 ± 0.6
CCF.Cc1ncc[nH]1 -> C[C@@H](F)[C@]1(C)N=CCN1 | 2.4 ± 0.6 | 68.2 ± 0.6
CCF.Cc1ncc[nH]1 -> C[C@@H]1N=C[C@@H]([C@@H](C)F)N1 | 2.8 ± 0.6 | 70.4 ± 0.6
CCF.Cc1ncc[nH]1 -> C[C@@H](F)[C@@]1(C)N=CCN1 | 2.8 ± 0.6 | 70.7 ± 0.6
CCF.Cc1ncc[nH]1 -> C[C@@H]1N=C[C@@H](CCF)N1 | 7.4 ± 0.6 | 72.0 ± 0.6
C=C(C)N(S)C(=C)C -> C=C(C)N1SC1(C)C | -3.1 ± 0.6 | 48.4 ± 0.6
C=C(C)N(S)C(=C)C -> C=C1CCC(C)N1S | -19.6 ± 0.6 | 77.2 ± 2.1
C/C(O)=C\NO.CC(Cl)=C=S -> CC(=O)C(NO)/C(S)=C(/C)Cl | -44.6 ± 0.8 | 9.5 ± 0.8
C/C(O)=C\NO.CC(Cl)=C=S -> C/C(Cl)=C(/S)C(C)(O)/C=N/O | -37.8 ± 0.8 | 9.8 ± 0.8